Computed reactions, easiest found (gas phase, no zero-point energy; products apart; machine-learned potential)

reaction, barrier, reaction energy (kcal/mol)
CC1(N(CCl)N=C=O)CNC1>>CC1(/N=C\Cl)CNC1.N#CO,52 ± 1,5 ± 1
CC1(N(CCl)N=C=O)CNC1>>CC1(/N=C/Cl)CNC1.N#CO,53 ± 1,7 ± 1
CC1(N(CCl)N=C=O)CNC1>>CC1(/N=C/Cl)CNC1.N=C=O,63 ± 2,-17 ± 1
CC1(N(CCl)N=C=O)CNC1>>C=C1CNC1.O=C/N=N\CCl,73 ± 1,46 ± 1